Calculated reactions, lowest barriers found (electronic energies, gas phase; reactants and products apart; closed-shell steps only; machine-learned potential)

**[N-]=[N+]=NC(=O)CC1CC1**

| product | reaction energy (kJ/mol) | barrier (kJ/mol) | kind |
|---|---|---|---|
| C1CC1Cc1nnno1 | +52 ± 3 | 74 ± 3 | ring closure (ring of 5) |
| N#N.O=C=NCC1CC1 | -224 ± 3 | 112 ± 3 | loss of nitrogen |
| O=C=CC1CC1.[N-]=[N+]=N | +146 ± 3 | 250 ± 3 |  |
| C=C=O.[N-]=[N+]=NC1CC1 | +167 ± 3 | 464 ± 9 | loss of ketene |

**C=C([SiH3])C#N.CNOC(O)O**

| product | reaction energy (kJ/mol) | barrier (kJ/mol) | kind |
|---|---|---|---|
| C=C([SiH3])C(=N)OC(O)ONC | -25 ± 3 | 216 ± 3 | addition |
| CN(OC(O)O)C(C)([SiH3])C#N | -69 ± 3 | 336 ± 3 | addition |
| C=C([SiH3])C(=N)C(O)(O)ONC | -46 ± 3 | 340 ± 9 | addition |
| CNOC(O)(O)CC([SiH3])=C=N | -35 ± 3 | 362 ± 3 | addition |

**CC1=C=C(Cl)CC(C)N1**

| product | reaction energy (kJ/mol) | barrier (kJ/mol) | kind |
|---|---|---|---|
| C=C(Cl)C#CC.CC=N | +70 ± 3 | 178 ± 3 | retro-[4+2] cycloaddition |
| CC1=[C-]C(Cl)=CC(C)[NH2+]1 | +126 ± 3 | 250 ± 3 | hydrogen shift |
| CC1=C2[C@@H]([C@H](C)N1)[C@@H]2Cl | +47 ± 3 | 279 ± 3 |  |
| C=C1[C-]=C(Cl)CC(C)[NH2+]1 | +140 ± 3 | 305 ± 3 | [1,3] hydrogen shift |
| C[C@@H]1CC(Cl)=C2C[C@@H]2N1 | +1 ± 3 | 308 ± 9 |  |